Calculated reactions and barriers (gas phase, no zero-point energy; closed-shell steps only)

CN1CC(=[NH:1])[O:2][C:3]1=O → CN1CC(=[O:2])[NH:1][C:3]1=O ([1,3] shift of a group): broken O2-C3; formed N1-C3; activation energy 77.7 ± 0.6 kcal/mol, energy change -17.2 ± 0.6 kcal/mol

CN1C(=O)O[C:2](=[NH:3])[CH2:1]1 → CN1C(=O)O[CH:2]=[N:3][CH2:1]1 (rearrangement): broken C1-C2, N3-H4; formed C1-N3, C2-H4; activation energy 100.2 ± 2.1 kcal/mol, energy change 9.5 ± 0.6 kcal/mol

CN1C(=O)O[C:2](=[NH:3])[CH2:1]1 → CN(C(=O)O[C:2]#[N:3])[CH3:1] (rearrangement): broken C1-C2, N3-H4; formed C1-H4; activation energy 108.0 ± 0.6 kcal/mol, energy change 25.0 ± 0.6 kcal/mol